Calculated reactions and barriers (gas phase, electronic energies; products apart; closed-shell steps only; machine-learned potential)

CN[C@@H](C)[C@@:1](OC)([NH2:2])[O:3]CS>>CNC(C)[C:1](OC)=[NH:2].SC[OH:3]
broken C1-O3, N2-H4; formed O3-H4
barrier 41 ± 1 kcal/mol, ΔE = 6 ± 1 kcal/mol

CN[C@@H](C)[C@](N)(OC)[O:1][CH2:2][SH:3]>>CN[C@@H](C)[C@](N)(OC)[OH:1].[CH2:2]=[S:3]
broken O1-C2, S3-H4; formed O1-H4
barrier 42 ± 1 kcal/mol, ΔE = 14 ± 1 kcal/mol

CN[C@@H:1](C)[C@:2](OC)(OCS)[NH2:3]>>CN[C@:1](C)([C@@H:2](OC)OCS)[NH2:3]
broken C1-H4, C2-N3; formed C1-N3, C2-H4
barrier 113 ± 1 kcal/mol, ΔE = 4 ± 1 kcal/mol

* * *

C[C:1](O)(/C(N)=[CH:3]/N)[CH:2]=O>>C/[C:1](O)=C(/N)[CH2:3]N.[O+]#[C-:2]
broken C1-C2, C2-H4; formed C3-H4
barrier 46 ± 1 kcal/mol, ΔE = 3 ± 1 kcal/mol

CC(O)([CH:1]=[O:2])/[C:3](N)=C/[NH2:4]>>C[C@@]1(O)[C@H:1]([OH:2])[C@@:3]1(N)C=[NH:4]
broken N4-H5; formed C1-C3, O2-H5
barrier 51 ± 1 kcal/mol, ΔE = 17 ± 1 kcal/mol

CC(/C(N)=C/N)([OH:1])[CH:2]=[O:3]>>C[C@@]1(/C(N)=C/N)[O:1][C@@H:2]1[OH:3]
broken O1-H4; formed O1-C2, O3-H4
barrier 58 ± 1 kcal/mol, ΔE = 12 ± 1 kcal/mol

C[C:1](O)(C=[O:2])/[C:3](=C/N)[NH2:4]>>C/[C:1](O)=C/[OH:2].NC=[C:3]=[NH:4]
broken C1-C3, N4-H5; formed O2-H5
barrier 59 ± 1 kcal/mol, ΔE = 46 ± 1 kcal/mol

* * *

C[C:1]12N[N:2]1[C:3](=S)[O:4]2>>C[C:1](N[N:2]=[C:3]=S)=[O:4]
broken C1-N2, C3-O4
barrier 17 ± 1 kcal/mol, ΔE = -46 ± 1 kcal/mol

C[C:1]12[NH:2][N:3]1C(=[S:4])[O:5]2>>C[C:1](=[NH:2])[N:3]1C(=[O:5])[S:4]1
broken C1-O5, N2-N3; formed N3-S4
barrier 34 ± 2 kcal/mol, ΔE = -32 ± 1 kcal/mol

C[C:1]12N[N:2]1[C:3](=S)[O:4]2>>C[C:1]1=[N:2]N1.S=[C:3]=[O:4]
broken C1-O4, N2-C3
barrier 34 ± 1 kcal/mol, ΔE = -16 ± 1 kcal/mol

* * *

CS[C@@:1]([C@@H]1CS1)([CH3:2])[Cl:3]>>CS[C:1](C1CS1)=[CH2:2].[ClH:3]
broken C1-Cl3, C2-H4; formed Cl3-H4
barrier 34 ± 1 kcal/mol, ΔE = 18 ± 1 kcal/mol

CS[C@@](C)(Cl)[C@@H:1]1[CH2:2][S:3]1>>CSC(C)(Cl)[C:1](=[CH2:2])[SH:3]
broken C1-H4, C2-S3; formed S3-H4
barrier 61 ± 2 kcal/mol, ΔE = 2 ± 1 kcal/mol

* * *

O[N:1](C(F)=[S:2])[CH:3]1CCS1>>O/[N:1]=C(\F)[S:2][CH:3]1CCS1
broken N1-C3; formed S2-C3
barrier 57 ± 1 kcal/mol, ΔE = 5 ± 1 kcal/mol

ON(C(F)=S)[CH:1]1[CH2:2][CH2:3][S:4]1>>ON(C(F)=S)[CH:1]=[CH2:2].[CH2:3]=[S:4]
broken C1-S4, C2-C3
barrier 59 ± 1 kcal/mol, ΔE = 28 ± 1 kcal/mol

FC(=S)[N:2](C1CCS1)[OH:1]>>FC(=S)[NH+:2](C1CCS1)[O-:1]
broken O1-H3; formed N2-H3
barrier 62 ± 1 kcal/mol, ΔE = 36 ± 1 kcal/mol

FC(=S)[N:2]([OH:1])[CH:3]1CCS1>>FC(=S)/[N:2]=[C:3]1\CCS1.[OH2:1]
broken O1-N2, C3-H4; formed O1-H4
barrier 76 ± 1 kcal/mol, ΔE = -24 ± 1 kcal/mol

* * *

O=C1CC2=N[CH2:1][CH:2]12>>O=C1CC(N=[CH2:1])=[CH:2]1
broken C1-C2
barrier 18 ± 1 kcal/mol, ΔE = -35 ± 1 kcal/mol

O=[C:1]1[CH2:2][C:3]2=NC[CH:4]12>>O=[C:1]=[CH:4]CN=[C:3]=[CH2:2]
broken C1-C2, C3-C4
barrier 21 ± 1 kcal/mol, ΔE = -27 ± 1 kcal/mol